Lowest calculated barriers found (gas phase, electronic energies; reactants and products apart; closed-shell steps only; from a machine-learned potential)

reactant: O=[N+]([O-])OCCc1ccccc1.c1cc[nH]c1
product: N=C/C=C\C=O.O=NOCCc1ccccc1
barrier: 44 ± 2 kcal/mol
reaction energy: -2 ± 1 kcal/mol

---

reactant: C1=CCC=C1.O=[N+]([O-])OCBr
product: BrCON1O[C@H]2C=CC[C@H]2O1
barrier: 24 ± 1 kcal/mol
reaction energy: -11 ± 1 kcal/mol

reactant: C1=CCC=C1.O=[N+]([O-])OCBr
product: O=[N+]([O-])[C@@H]1CC=C[C@@H]1OCBr
barrier: 38 ± 1 kcal/mol
reaction energy: -43 ± 1 kcal/mol

---

reactant: S=C1CC=CCCO1
product: C=C/C=C\CC(=O)S
barrier: 49 ± 1 kcal/mol
reaction energy: 0 ± 1 kcal/mol

reactant: S=C1CC=CCCO1
product: SC1=CC=CCCO1
barrier: 51 ± 1 kcal/mol
reaction energy: +5 ± 1 kcal/mol

reactant: S=C1CC=CCCO1
product: S[C@@]12C[C@@H]1C=CCO2
barrier: 61 ± 1 kcal/mol
reaction energy: +18 ± 1 kcal/mol

reactant: S=C1CC=CCCO1
product: O=C1CC=CCCS1
barrier: 64 ± 1 kcal/mol
reaction energy: -15 ± 1 kcal/mol

reactant: S=C1CC=CCCO1
product: OCC/C=C\C=C=S
barrier: 69 ± 1 kcal/mol
reaction energy: +21 ± 1 kcal/mol

reactant: S=C1CC=CCCO1
product: O=CC/C=C\CC=S
barrier: 69 ± 1 kcal/mol
reaction energy: +13 ± 1 kcal/mol

reactant: S=C1CC=CCCO1
product: C1=C[C@@H]2S[C@@H]2OCC1
barrier: 85 ± 1 kcal/mol
reaction energy: +11 ± 1 kcal/mol